Easiest reactions found, calculated (electronic energies, gas phase; reactants and products apart; closed-shell steps only)

reactant: CCC1(S)CO1.N#CSB1SS1
product: CCC1(SN[C]SB2SS2)CO1
barrier: 55.5 ± 0.9 kcal/mol
reaction energy: 27.8 ± 0.9 kcal/mol

reactant: CCC1(S)CO1.N#CSB1SS1
product: CCC1(S)CN=C(SB2SS2)O1
barrier: 59.5 ± 2.2 kcal/mol
reaction energy: -42.1 ± 0.8 kcal/mol

reactant: C=CC1=CCC1(C)CC
product: C=CC(C=C)=C(C)CC
barrier: 39.3 ± 0.4 kcal/mol
reaction energy: -3.0 ± 0.4 kcal/mol

reactant: C=CC1=CCC1(C)CC
product: C=C.C=CC1=C(C)CC1
barrier: 57.7 ± 0.4 kcal/mol
reaction energy: 25.0 ± 0.4 kcal/mol

reactant: C=CC1=CCC1(C)CC
product: CC12CC=C1CCCC2
barrier: 103.0 ± 0.5 kcal/mol
reaction energy: -14.2 ± 0.4 kcal/mol

reactant: C#CO/C(=C\CC)C(=C)OC
product: C#CO/C(=C\CC)[C-](C)[O+]=C
barrier: 85.4 ± 2.0 kcal/mol
reaction energy: 42.1 ± 0.5 kcal/mol

reactant: C=C[C@@](C)(OC)[C@H](C)/C=N/N
product: C=C[C@@](C)(OC)[C@H](C)CN=N
barrier: 70.6 ± 0.8 kcal/mol
reaction energy: 6.6 ± 0.8 kcal/mol

reactant: CCC([SiH3])=C=CN
product: CC/C([SiH3])=C/C=N
barrier: 53.5 ± 0.5 kcal/mol
reaction energy: -15.5 ± 0.5 kcal/mol

reactant: CCC([SiH3])=C=CN
product: CCC(=[SiH2])/[C-]=C\[NH3+]
barrier: 61.8 ± 0.5 kcal/mol
reaction energy: 60.7 ± 0.5 kcal/mol

reactant: CCC([SiH3])=C=CN
product: CCC1=C(CN)[SiH2]1
barrier: 62.4 ± 2.1 kcal/mol
reaction energy: 2.5 ± 0.5 kcal/mol

reactant: CCC([SiH3])=C=CN
product: CCC#CC=N.[SiH4]
barrier: 70.2 ± 0.5 kcal/mol
reaction energy: 27.4 ± 0.5 kcal/mol

reactant: NCSCOC(N)S
product: NCSCOC([NH3+])[S-]
barrier: 30.6 ± 0.6 kcal/mol
reaction energy: 16.0 ± 0.6 kcal/mol

reactant: NCSCOC(N)S
product: NC=S.NCSCO
barrier: 35.7 ± 0.6 kcal/mol
reaction energy: 3.4 ± 0.6 kcal/mol

reactant: NCSCOC(N)S
product: C=N.NC(S)OCS
barrier: 47.5 ± 0.6 kcal/mol
reaction energy: 22.0 ± 0.6 kcal/mol

reactant: NCSCOC(N)S
product: N=CS.NCSCO
barrier: 53.6 ± 0.6 kcal/mol
reaction energy: 14.4 ± 0.6 kcal/mol

reactant: O1C2[SiH2][BH-]3C2[S+]13
product: C1=[O+]S[BH-]2[SiH2]C12
barrier: 17.6 ± 0.4 kcal/mol
reaction energy: -24.7 ± 0.4 kcal/mol

reactant: O1C2[SiH2][BH-]3C2[S+]13
product: C1=[O+][SiH2][BH-]2SC12
barrier: 26.1 ± 2.0 kcal/mol
reaction energy: -61.3 ± 0.6 kcal/mol

reactant: O1C2[SiH2][BH-]3C2[S+]13
product: B1[SiH2]OC=CS1
barrier: 35.0 ± 2.1 kcal/mol
reaction energy: -80.1 ± 0.5 kcal/mol

reactant: CO/N=C(\C)N
product: CONC(C)=N
barrier: 49.2 ± 0.4 kcal/mol
reaction energy: 7.2 ± 0.4 kcal/mol

reactant: CO/N=C(\C)N
product: C=C(N)NOC
barrier: 78.0 ± 0.5 kcal/mol
reaction energy: 16.3 ± 0.4 kcal/mol

reactant: CC(C)C1NCC(N)=CN1C
product: C=C(N)/C=N/C.CC(C)C=N
barrier: 48.5 ± 0.8 kcal/mol
reaction energy: 18.3 ± 0.8 kcal/mol

reactant: CC(C)C1NCC(N)=CN1C
product: CC(C)[C@@H]1NC[C@H](N)[C]N1C
barrier: 70.1 ± 0.8 kcal/mol
reaction energy: 34.2 ± 0.8 kcal/mol

reactant: CC(C)C1NCC(N)=CN1C
product: CC(C)C1NCC(=N)CN1C
barrier: 72.6 ± 0.8 kcal/mol
reaction energy: -0.5 ± 0.8 kcal/mol

reactant: C=CSC1=C(NO)CC1
product: C=CSC(=C)C(=C)NO
barrier: 33.0 ± 0.6 kcal/mol
reaction energy: -6.5 ± 0.6 kcal/mol

reactant: COC(C)=S.CP1C=NC1S
product: C=C(OC)S[C@@H]1N[C@H](S)P1C
barrier: 27.1 ± 0.8 kcal/mol
reaction energy: -3.4 ± 0.8 kcal/mol

reactant: C=C(CO)C(C)N(O)C[SiH2]Cl
product: C=NC(C)C(=C)CO.O[SiH2]Cl
barrier: 27.8 ± 0.8 kcal/mol
reaction energy: -46.6 ± 0.8 kcal/mol

reactant: C=C(CO)C(C)N(O)C[SiH2]Cl
product: C/C=C(\C)CO.O=NC[SiH2]Cl
barrier: 53.1 ± 0.8 kcal/mol
reaction energy: 21.7 ± 0.8 kcal/mol

reactant: C=C(CO)C(C)N(O)C[SiH2]Cl
product: C=C(CO)C(C)/N=C/[SiH2]Cl.O
barrier: 57.8 ± 0.8 kcal/mol
reaction energy: -19.6 ± 0.8 kcal/mol

reactant: C=C(CO)C(C)N(O)C[SiH2]Cl
product: C=C(CO)/C(C)=N/C[SiH2]Cl.O
barrier: 58.8 ± 0.8 kcal/mol
reaction energy: -29.7 ± 0.8 kcal/mol

reactant: C=C(CO)C(C)N(O)C[SiH2]Cl
product: C=C(CO)C(C)/N=C\[SiH2]Cl.O
barrier: 64.7 ± 0.8 kcal/mol
reaction energy: -17.1 ± 0.8 kcal/mol